Isomers, calculated energies in kcal/mol (gas phase, electronic energies; best shapes found)

CC1=C/C(=C\C=S)CO1  0.0
CC1=C2C(=CC2S)CO1  40.1 ± 0.6
C[C@H]1OCC2=C1[C@H]1S[C@@H]21  49.2 ± 0.6
C[C@]12OCC3=C1[C@@H](C3)S2  52.5 ± 0.7
CC1=C=C(/C=C/S)CO1  53.3 ± 0.6
CC1(S)OCC2=C1C=C2  72.1 ± 0.6

---

C[C@H]1C[C@@]2(C)CC(=O)[C@]1(C)O2  0.0
COC1=C2O[C@](C)(C1)C[C@@H]2C  73.5 ± 0.4
C=C(OC)[C-]1[O+]=C(C)CC1C  78.8 ± 2.0

---

NC/C=C/C(=O)S  0.0
C=C(CN)C(=O)S  0.3 ± 0.5
C=C(CN)C(O)=S  1.5 ± 0.5
NCC1(O)C=C1S  43.6 ± 0.5
NCC1=CC1(O)S  47.1 ± 0.5

---

CCC(F)N=C=S  0.0
C[C@H]1C(=S)N[C@@H]1F  7.8 ± 0.5
C/C=C(S)/N=C/F  19.5 ± 0.5
C[C@H]1C(S)=N[C@@H]1F  22.0 ± 0.5
C[C@@H]1C=N[C@]1(F)S  28.5 ± 0.5

---

C=CC(=N)O[Si](C)(C)C  0.0
C[Si](C)(C)C1CC(=O)N1  23.8 ± 0.6
C[Si](C)(C)C1CC(O)=N1  38.3 ± 0.6
C[Si](C)(C)C(N)C=C=O  39.8 ± 0.6
C[Si](C)(C)C1CN1C=O  43.0 ± 0.6
C=C([O-])/[NH+]=C/[Si](C)(C)C  53.9 ± 0.6
C[Si](C)(C)C1C=C(O)N1  54.6 ± 0.6

---

O=C(F)C(F)CCCl  0.0
O=C(F)C(Cl)CCF  1.7 ± 0.6
O[C@]1(F)[C@@H](F)C[C@@H]1Cl  17.2 ± 0.6

---

O=C1NC(F)(F)[C@H](F)[C@H]1Cl  0.0
O=C1N[C@H](C(F)(F)F)[C@H]1Cl  10.6 ± 0.7
OC1=N[C@H](C(F)(F)F)[C@H]1Cl  24.8 ± 0.7
NC(C(Cl)=C=O)C(F)(F)F  30.9 ± 0.7
OC1=C(Cl)C(C(F)(F)F)N1  39.4 ± 0.7

---

CO[C@H]1NP[C@H](S)CS1  0.0
CO/C=N\PC(S)CS  10.7 ± 0.6
COC(N=P)SCCS  28.6 ± 0.6

---

CC(C)[C@H]1C(=O)N[C@@H]1[SiH3]  0.0
CC(C)[C@H]1C(O)=N[C@@H]1[SiH3]  14.6 ± 0.6
CC(C)[C@@H](C=O)[C@@H]1N[SiH2]1  16.1 ± 0.6
CC(C)[C@@H]1[C@@H]([SiH3])N1C=O  17.4 ± 0.6

---

[SiH3]C#CC=S  0.0
C1=C[SiH2]SC=1  1.2 ± 0.3
S=CC1=C[SiH2]1  7.1 ± 0.3
[SiH3]C1=CC1=S  10.4 ± 0.4
[SiH2]=C=CC=S  18.7 ± 0.3
[SiH2]=C=C=CS  23.4 ± 0.3